[1,3] hydrogen shift: 25 computed examples (gas phase, no zero-point energy; reactants and products apart; closed-shell steps only; ±0.6 kcal/mol)

reaction energy, barrier in kcal/mol
- C/N=C(\CS)NO → CN/C(CS)=N/O: -9, 45
- C=CC1CN=C(N)C1 → C=CC1CNC(=N)C1: 2, 52
- CO[C@@]1(N)CCO[C@H]1C#N → COC1([NH3+])CCO[C-]1C#N: 59, 66
- NC=C1COC1 → N=CC1COC1: -4, 66
- C=C(O)C(O)OC → COC(O)C(C)=O: -12, 63
- CNN(C)C(N)(S)CO → CNN(C)C([NH3+])([S-])CO: 12, 28
- CCO/C(C)=C(/O)OC=C=N → CCOC(C)C(=O)OC=C=N: -29, 53
- CCC1(C)NC(=O)NNO1 → CCC1(C)NC(O)=NNO1: 10, 50
- COC[N+]#CC(C)Br → C/[O+]=C\N=C\C(C)Br: -9, 57
- C/C=C/C(CC=O)(OC)ON → C/C=C/C(/C=C/O)(OC)ON: 9, 70
- CNNCCCl → CN[NH2+]C[CH-]Cl: 58, 68
- CC/C=C/NO.Cc1csnc1F → CCC/C=N\O.Cc1csnc1F: -13, 75
- CN(C)CCC(=O)Cl → C[NH+](C)C/C=C(\[O-])Cl: 19, 45
- N=C1CCC=CC1S → NC1=C(S)C=CCC1: -3, 61
- C=CN1CCC1=O → C=CN1CC=C1O: 35, 91
- O=NC1CCNC1 → O/N=C1/CCNC1: -16, 63
- CC=C=C(NN)OC → C/C=C\C(=N\N)OC: -26, 46
- O=C1CC[SiH2]C1O → OC1=CC[SiH2]C1O: 9, 70
- CC(=N)C/C(C)=C(\C)N → C/C(N)=C/C(C)=C(\C)N: 0, 72
- CO/C=C(/N)NCCO → CO/C=C(/[NH-])[NH2+]CCO: 34, 56
- O=C=C=C1OCNC1=O → O=C=C=C1OCN=C1O: 4, 53
- C=C([SiH3])/C(=C/C)CC → C/C=C(\CC)C(C)=[SiH2]: 17, 81
- C=C(/C=C/P)OC(O)=S → C=C(/C=C/P)OC(=O)S: -5, 29
- CCC(C=O)O/C(N)=N\C → CCC(C=O)OC(=N)NC: -5, 46
- O=NC1C=CO1 → O/N=C1\C=CO1: -16, 62